Calculated barriers (gas phase, no zero-point energy; closed-shell steps only; ±0.6 kcal/mol)

product, barrier (kcal/mol)

From C=C(Cl)C(=O)[BH2-][S+](N)C(O)[SiH3]
C=C(Cl)C(=O)BN.OC([SiH3])S	65
N[S+]1[BH2-]C(=O)C(Cl)CC1(O)[SiH3]	91
CC1(Cl)C(=O)[BH2-][S+](N)C1(O)[SiH3]	92

From CC(=C=CCN)OCN
C=N.CC(=O)/C=C/CN	39
CC#CCCN.NC=O	50
C=N.CC(O)=C=CCN	59
CC1=C(CCN)NCO1	61
C=C=C(C)OCN.C=N	85

From CC(=O)C1=NOC=NC1
C=NC=O.CC(=O)C#N	28
CC(=O)/N=C1\CN=CO1	50
C#N.C=C(N=O)C(C)=O	54
CC(=O)[C@@H]1C=N[C@@H]2ON21	73

From C=NC(/C=N/C)COC
COCC1=NCN(C)C1	47
COCC1=CN(C)CN1	62
C=N/C(=C/NC)COC	64
C=O.CC/N=C/C=N/C	84
C=N[C@@H]1COC[C@H]1NC	90

From C#CC(=O)C(=O)C(=N)C#CO
C#CC(=O)C(=O)C(N)=C=C=O	34
O=C=C=CNC(=C=O)C#CO	41
C#CC(=O)C(=O)C(=N)C=C=O	63

From C=CC(C=O)N(C)C
C=CC(C[O-])=[N+](C)C	47
C/C=C/C=O.C=NC	48
C=C/C(=C\O)N(C)C	73